Computed reactions, easiest found (electronic energies, gas phase; products apart; from a machine-learned potential)

Start: COCCCCC(=O)N=[N+]=[N-]

| product | barrier (kcal/mol) | reaction energy (kcal/mol) |
|---|---|---|
| COCCCCN=C=O.N#N | 26.9 ± 0.8 | -52.2 ± 0.8 |
| COCCCC=C=O.[N-]=[N+]=N | 59.0 ± 0.8 | 36.3 ± 0.8 |
| COCCCC/N=N\N=C=O | 75.0 ± 0.8 | 17.7 ± 0.8 |
| C=C=O.COCCCN=[N+]=[N-] | 105.5 ± 2.1 | 39.4 ± 0.8 |

---

Start: CC(=O)CCCCOS(=O)(=O)O

| product | barrier (kcal/mol) | reaction energy (kcal/mol) |
|---|---|---|
| CC(=O)CCCC[OH+]S(=O)(=O)[O-] | 41.8 ± 0.8 | 11.6 ± 0.8 |
| C/C(O)=C\CCCOS(=O)(=O)O | 74.2 ± 0.8 | 14.5 ± 0.8 |
| CC(=O)CCC1COS1(=O)(O)O | 88.5 ± 0.9 | 50.1 ± 0.9 |
| C=C=O.CCCCOS(=O)(=O)O | 97.9 ± 0.8 | 31.1 ± 0.8 |

---

Start: NCCCCCN[N+](=O)[O-]

| product | barrier (kcal/mol) | reaction energy (kcal/mol) |
|---|---|---|
| NCCCCC/N=[N+](\[O-])O | 39.8 ± 0.7 | 8.2 ± 0.7 |
| N=CCCCCN.O=NO | 53.8 ± 0.8 | 2.3 ± 0.7 |
| C=CCCCN.N=[N+]([O-])O | 58.5 ± 0.8 | 30.3 ± 0.7 |
| N=[N+]([O-])OCCCCCN | 73.1 ± 0.7 | 14.7 ± 0.7 |